Isomers by computed energy, kJ/mol (gas phase, no zero-point energy; best shapes found)

isomer,energy
OCC(CC(F)(F)F)c1ccc(F)cc1,0
FC1=CC=C2[C@@H](CC(F)(F)F)CO[C@H]2C1,102 ± 4
FC1=CC[C@@]2(C=C1)OC[C@H]2CC(F)(F)F,167 ± 4

isomer,energy
C/N=C/C(=S)C(C)O,0
C=NCC(=S)C(C)O,24 ± 3
C/N=C\C(=S)C(C)O,46 ± 3
CC1ON(C)CC1=S,120 ± 3
C=CC(=S)CN(C)O,174 ± 3

isomer,energy
C=NOC(Cl)(CC)CC,0
C=NOC(C)(CC)CCl,9 ± 3
[CH]NOC(Cl)(CC)CC,172 ± 3

isomer,energy
C=[N+]1CCOC1(C)O,0
C=[N+](CCO)C(C)=O,23 ± 2
CC1=[N+](CCO)CO1,48 ± 2
C=[N+]([CH2-])/C(C)=[O+]\CO,312 ± 9

isomer,energy
N[C@@H]1C[C@@H]2[SiH2]N1[C@H](Br)S2,0
N[C@@H]1C[C@H]([SiH3])SC(Br)=N1,43 ± 3
NC(/C=C/[SiH3])NC(=S)Br,80 ± 3
N=CCC([SiH3])SC(=N)Br,104 ± 3
NC(/C=C/[SiH3])/N=C(\S)Br,145 ± 3

isomer,energy
C/C=C/C(CO)Cc1ccncc1,0
OCC(Cc1ccncc1)C1CC1,28 ± 4
C1=C[C@@H]2C[C@@H](C3CC3)CO[C@H]2C=N1,123 ± 4